Computed reactant, transition state and product (gas phase, electronic energies; machine-learned potential, ±0.7 kcal/mol)

C=[N+]([O-])[O-].O=C(Cl)Cc1ccncc1 → C=[N+]([O-])O.[O-]/C(Cl)=C/c1ccncc1 (hydrogen transfer between molecules)

22
reactant, positions in Å
C 0.96 1.16 -0.55
C -0.44 1.57 -0.93
O -1.44 1.49 -0.30
Cl -0.40 2.62 -2.43
C 1.02 0.37 0.72
C 1.62 0.90 1.86
C 1.68 0.14 3.02
N 1.17 -1.09 3.13
C 0.59 -1.59 2.03
C 0.48 -0.91 0.81
H 1.53 2.09 -0.44
H 1.36 0.61 -1.39
H 2.05 1.89 1.84
H 2.15 0.54 3.91
H 0.17 -2.58 2.12
H -0.02 -1.38 -0.03
C -2.67 -0.67 -2.47
N -1.54 -1.15 -2.00
O -1.49 -2.25 -1.35
O -0.43 -0.49 -2.18
H -2.62 0.27 -3.00
H -3.56 -1.22 -2.27

22
transition state, 9.6 kcal/mol above the reactant
C -0.41 -0.46 -0.71
C -1.69 0.02 -1.13
O -2.21 0.02 -2.21
Cl -2.65 0.86 0.24
C -0.19 -0.90 0.69
C 0.18 -0.00 1.70
C 0.41 -0.47 2.98
N 0.31 -1.76 3.35
C -0.03 -2.61 2.38
C -0.28 -2.24 1.06
H 0.40 0.68 -0.87
H -0.05 -1.18 -1.45
H 0.30 1.05 1.47
H 0.70 0.22 3.76
H -0.12 -3.65 2.67
H -0.56 -2.99 0.33
C 0.79 2.75 -2.84
N 1.45 1.85 -2.17
O 2.39 1.14 -2.63
O 1.10 1.66 -0.88
H 1.08 2.91 -3.86
H -0.01 3.26 -2.33

22
product, -0.5 kcal/mol relative to the reactant
C -0.97 0.13 -0.39
C -1.49 1.28 -0.97
O -1.86 1.48 -2.11
Cl -1.55 2.80 0.12
C -0.62 -0.26 0.95
C -0.74 0.48 2.14
C -0.37 -0.09 3.35
N 0.13 -1.32 3.51
C 0.25 -2.03 2.38
C -0.10 -1.56 1.13
H 0.93 0.46 -1.04
H -1.00 -0.70 -1.10
H -1.13 1.48 2.14
H -0.47 0.50 4.26
H 0.66 -3.03 2.48
H 0.04 -2.20 0.27
C 0.97 0.57 -3.37
N 2.02 0.34 -2.63
O 3.16 0.03 -3.00
O 1.90 0.45 -1.24
H 1.12 0.46 -4.42
H 0.03 0.86 -2.92

Bond lengths, start to saddle to product (Å; atoms in order): C1–H11 1.09, 1.41, 2.03; H11–O20 3.68, 1.20, 0.99


C/C(CCO)=N\[OH2+] → CC1=N[OH+]CC1.O (loss of water)

17
reactant, positions in Å
C -0.10 0.59 0.09
C -0.39 1.88 0.77
N -0.58 0.09 -0.96
O -1.73 1.13 -1.55
C 0.96 -0.31 0.71
C 1.21 -1.65 0.06
O 0.02 -2.39 0.18
H 0.43 2.57 0.55
H -0.42 1.72 1.84
H -1.32 2.33 0.43
H -2.52 0.57 -1.55
H -1.46 1.21 -2.49
H 0.65 -0.46 1.74
H 1.88 0.29 0.73
H 1.51 -1.53 -0.98
H 2.04 -2.13 0.60
H 0.18 -3.29 -0.11

17
transition state, 3.1 kcal/mol above the reactant
C -0.33 0.22 0.21
C -1.13 1.24 0.96
N -0.55 -0.28 -0.91
O -2.23 0.59 -1.58
C 0.91 -0.31 0.96
C 1.95 -0.81 -0.01
O 1.23 -1.68 -0.87
H -1.28 0.87 1.98
H -0.53 2.15 1.01
H -2.08 1.44 0.48
H -1.92 0.83 -2.46
H -2.76 -0.20 -1.71
H 0.54 -1.11 1.59
H 1.28 0.50 1.59
H 2.72 -1.35 0.53
H 2.40 0.01 -0.57
H 1.69 -1.79 -1.71

17
product, -13.6 kcal/mol relative to the reactant
C 0.10 0.02 0.33
C -1.00 0.92 0.74
N 0.03 -0.58 -0.79
O -3.16 0.86 -1.73
C 1.32 -0.26 1.16
C 2.27 -0.89 0.16
O 1.30 -1.46 -0.81
H -1.41 0.56 1.68
H -0.60 1.92 0.91
H -1.78 0.96 -0.02
H -3.28 1.50 -2.44
H -3.99 0.39 -1.69
H 1.06 -0.94 1.97
H 1.73 0.65 1.59
H 2.85 -1.73 0.53
H 2.89 -0.17 -0.36
H 1.60 -1.43 -1.74

Bond lengths, start to saddle to product (Å; atoms in order): N3–O4 1.66, 2.01, 3.62; N3–O7 2.79, 2.27, 1.55